Calculated reactions, lowest barriers found (gas phase, no zero-point energy; products apart; closed-shell steps only; ±4 kJ/mol)

{
  "reactant": "O[C@@H](C[SiH3])[C@H](O)Cc1ccccc1",
  "reactions_kj_mol": [
    {
      "product": "O[C@@H]1C[C@]2(C=CC=CC2)O[C@H]1C[SiH3]",
      "barrier": 303,
      "reaction_energy": 113
    },
    {
      "product": "Cc1ccccc1.O=CC(O)C[SiH3]",
      "barrier": 375,
      "reaction_energy": 69
    }
  ]
}

---

{
  "reactant": "C=C(Cl)C(=O)/C(N=O)=C(/N)Cl",
  "reactions_kj_mol": [
    {
      "product": "C=C(Cl)C(=O)/C(=N/O)C(=N)Cl",
      "barrier": 5,
      "reaction_energy": -31,
      "type": "[1,5] hydrogen shift"
    },
    {
      "product": "C=C(Cl)C(=O)/C(C#N)=N/O.Cl",
      "barrier": 265,
      "reaction_energy": -3,
      "type": "loss of hydrogen chloride"
    }
  ]
}